Calculated reactions and barriers (electronic energies, gas phase; relative to separate molecules; from a machine-learned potential)

[SH2:3].c1c[cH:1]c(-c2scc[cH:2]2)[nH]1>>C1=C[CH2:1]/C(=C2/SC=C[CH:2]2[SH:3])N1
broken S3-H4; formed C1-H4, C2-S3
Ea = 39 ± 1 kcal/mol; ΔE = 18 ± 1 kcal/mol

[SH2:3].c1c[nH]c(-[c:1]2cc[cH:2]s2)c1>>C1=C[CH2:2]S[C:1]1(c1ccc[nH]1)[SH:3]
broken S3-H4; formed C1-S3, C2-H4
Ea = 40 ± 1 kcal/mol; ΔE = 4 ± 1 kcal/mol

[SH2:3].c1c[cH:1]c(-c2scc[cH:2]2)[nH]1>>C1=C[CH:1]([SH:3])/C(=C2/SC=C[CH2:2]2)N1
broken S3-H4; formed C1-S3, C2-H4
Ea = 42 ± 1 kcal/mol; ΔE = 19 ± 1 kcal/mol

[SH2:3].c1c[nH]c(-c2c[cH:1][cH:2]s2)c1>>C1=C(c2ccc[nH]2)S[CH2:2][CH:1]1[SH:3]
broken S3-H4; formed C1-S3, C2-H4
Ea = 44 ± 2 kcal/mol; ΔE = -3 ± 1 kcal/mol

[SH2:3].c1c[nH]c(-[c:1]2cc[cH:2]s2)c1>>C1=C[C@H:2]([SH:3])S[C@H:1]1c1ccc[nH]1
broken S3-H4; formed C1-H4, C2-S3
Ea = 48 ± 1 kcal/mol; ΔE = 3 ± 1 kcal/mol

[SH2:3].c1c[nH]c(-[c:1]2scc[cH:2]2)c1>>C1=C[C@@H:2]([SH:3])[C@H:1](c2ccc[nH]2)S1
broken S3-H4; formed C1-H4, C2-S3
Ea = 51 ± 2 kcal/mol; ΔE = 1 ± 1 kcal/mol

---

C[N+](=[CH2:2])[O-:3].Sc1ccc[nH:1]1>>CN([CH2:2][n:1]1cccc1S)[OH:3]
broken N1-H4; formed N1-C2, H4-O3
Ea = 21 ± 1 kcal/mol; ΔE = -20 ± 1 kcal/mol

C[N+](=[CH2:3])[O-:4].S[c:2]1[nH]cc[cH:1]1>>CN1[CH2:3][C@H:1]2C=CN[C@@:2]2(S)[O:4]1
formed C1-C3, C2-O4
Ea = 21 ± 1 kcal/mol; ΔE = -12 ± 1 kcal/mol

C[N+](=[CH2:3])[O-:4].Sc1c[cH:1][cH:2][nH]1>>CN1[CH2:3][C@H:2]2NC(S)=C[C@H:1]2[O:4]1
formed C1-O4, C2-C3
Ea = 22 ± 1 kcal/mol; ΔE = -11 ± 1 kcal/mol

C[N+](=[CH2:3])[O-:4].S[c:2]1[nH]cc[cH:1]1>>CN1[CH2:3][C@:2]2(S)NC=C[C@@H:1]2[O:4]1
formed C1-O4, C2-C3
Ea = 26 ± 1 kcal/mol; ΔE = -8 ± 1 kcal/mol

C[N+](=[CH2:2])[O-:3].Sc1c[cH:1]c[nH]1>>CN([CH2:2][c:1]1c[nH]c(S)c1)[OH:3]
broken C1-H4; formed C1-C2, H4-O3
Ea = 33 ± 1 kcal/mol; ΔE = -21 ± 1 kcal/mol